Calculated barriers (gas phase, no zero-point energy; relative to separate molecules; machine-learned potential, ±0.4 kcal/mol)

# CS.N=CF

| product | barrier (kcal/mol) | kind |
|---|---|---|
| CSC(N)F | 36.9 | addition |
| CSC=N.F | 46.5 |  |
| CS.F.[C-]#[NH+] | 49.9 | loss of hydrogen fluoride |